Calculated reactions, lowest barriers found (gas phase, electronic energies; relative to separate molecules; products apart, ions in contact; closed-shell steps only)

{
  "reactant": "C1=COCCO1.NC1C=C1C=O",
  "reactions_kcal_mol": [
    {
      "product": "N[C@H]1C(=C=O)[C@@H]1[C@H]1COCCO1",
      "reaction_energy": -37,
      "barrier": 36,
      "error": 1,
      "type": "addition"
    },
    {
      "product": "N[C@H]1/C(=C/O)[C@@H]1[C@H]1COC=CO1",
      "reaction_energy": -34,
      "barrier": 58,
      "error": 1,
      "type": "addition"
    }
  ]
}

{
  "reactant": "NB1C/C1=C/S",
  "reactions_kcal_mol": [
    {
      "product": "NB1CC1C=S",
      "reaction_energy": -10,
      "barrier": 39,
      "error": 1,
      "type": "[1,3] hydrogen shift"
    },
    {
      "product": "C=C1[CH-][SH+]B1N",
      "reaction_energy": 20,
      "barrier": 41,
      "error": 1,
      "type": "[1,4] shift of a group"
    },
    {
      "product": "C/C(B=N)=C/S",
      "reaction_energy": -16,
      "barrier": 63,
      "error": 1
    },
    {
      "product": "C#CCB(N)S",
      "reaction_energy": -34,
      "barrier": 65,
      "error": 1
    },
    {
      "product": "N=BC/C=C/S",
      "reaction_energy": -15,
      "barrier": 66,
      "error": 1
    },
    {
      "product": "NB1C=C1C=S.[H][H]",
      "reaction_energy": 25,
      "barrier": 71,
      "error": 1,
      "type": "loss of hydrogen"
    }
  ]
}

{
  "reactant": "CN/C(C)=N/N.F[C@H]1O[C@]1(F)Br",
  "reactions_kcal_mol": [
    {
      "product": "C/C(=N\\N)N(C)C(F)(Br)C=O.F",
      "reaction_energy": -25,
      "barrier": 24,
      "error": 1
    }
  ]
}

{
  "reactant": "C/C(Cl)=C(\\C)CPSN",
  "reactions_kcal_mol": [
    {
      "product": "C/C(Cl)=C(\\C)CP=S.N",
      "reaction_energy": 0,
      "barrier": 42,
      "error": 1,
      "type": "loss of ammonia"
    },
    {
      "product": "C[C@H](Cl)[C@@]1(C)CPSN1",
      "reaction_energy": -11,
      "barrier": 67,
      "error": 1
    }
  ]
}

{
  "reactant": "COC/[NH+]=C(/C)SC",
  "reactions_kcal_mol": [
    {
      "product": "COCNC(C)=S.[CH3+]",
      "reaction_energy": 79,
      "barrier": 79,
      "error": 2,
      "type": "dissociation"
    },
    {
      "product": "C=C([NH2+]COC)SC",
      "reaction_energy": 21,
      "barrier": 80,
      "error": 1,
      "type": "[1,3] hydrogen shift"
    },
    {
      "product": "C.CS/C(C)=[NH+]\\C=O",
      "reaction_energy": 4,
      "barrier": 93,
      "error": 1,
      "type": "loss of methane"
    },
    {
      "product": "C/[NH+]=C(/C)SC.C=O",
      "reaction_energy": 6,
      "barrier": 105,
      "error": 1,
      "type": "loss of formaldehyde"
    }
  ]
}

{
  "reactant": "CNC1C=C1N.N#CC(N)=C=S",
  "reactions_kcal_mol": [
    {
      "product": "CN[C@H]1C(=N)[C@@H]1[C@@](N)(C#N)C=S",
      "reaction_energy": -37,
      "barrier": 34,
      "error": 2,
      "type": "addition"
    },
    {
      "product": "CN(C(=N)C(N)=C=S)C1C=C1N",
      "reaction_energy": -21,
      "barrier": 41,
      "error": 1,
      "type": "addition"
    }
  ]
}